Computed reactions, easiest found (gas phase, electronic energies; relative to separate molecules; products apart, ions in contact; closed-shell steps only; from a machine-learned potential)

Start: C=C(C#CCC)C(F)Cl

| product | barrier (eV) | reaction energy (eV) | kind |
|---|---|---|---|
| CC(=C=C1CC1)C(F)Cl | 3.39 ± 0.03 | 0.71 ± 0.03 |  |
| CC/C=C1C=C/1C(F)Cl | 4.62 ± 0.03 | 1.24 ± 0.03 |  |

Start: ClC1CO1.[CH2-][S+](C)C

| product | barrier (eV) | reaction energy (eV) | kind |
|---|---|---|---|
| C[S+](C)CC(Cl)C[O-] | 1.87 ± 0.03 | -1.39 ± 0.02 |  |

Start: CO[C@H]1N[C@]1(C)C#CC(=O)O

| product | barrier (eV) | reaction energy (eV) | kind |
|---|---|---|---|
| CO[C@H]1N2C(=C=C(O)O)[C@]12C | 2.79 ± 0.03 | 1.93 ± 0.03 |  |
| CC1(C#CC(=O)O)C=N1.CO | 2.99 ± 0.03 | 1.21 ± 0.03 | loss of methanol |

Start: C[C@H]1S[C@@H]2OC[C@H]1N2Br

| product | barrier (eV) | reaction energy (eV) | kind |
|---|---|---|---|
| C[C@H]1SN2[C@@H](Br)OC[C@H]12 | 1.41 ± 0.09 | 0.07 ± 0.03 |  |
| C=[O+][C@@H]1N=C[C@@H](C)S1.[Br-] | 2.78 ± 0.09 | 2.26 ± 0.09 | loss of bromide |
| C=C[C@H]1CO[C@@H](S)N1Br | 3.03 ± 0.03 | 0.82 ± 0.03 |  |